Addition: 14 computed examples (electronic energies, gas phase; relative to separate molecules; closed-shell steps only; ±3 kJ/mol)

(barrier, reaction energy; kJ/mol)
COC(=N)C=O.O=c1so/c(=N\O)s1 → CO[C@](N)(C=O)[C@]1(N=O)OSC(=O)S1: 124, 31
CC=C=NCCl.ON1CCC1S → CC/C(=N/CCl)ON1CCC1S: 191, -127
N=C/N=C/Cl.NCC1CCC1 → NCC1(N/C=N\CCl)CCC1: 227, -71
C#Cn1cccn1.CCN1C=NC1 → CCN1C=NC1/C=C/n1cccn1: 141, -219
N=C/N=C/Cl.NCC1CCC1 → N/C=N\[C@H](Cl)[C@H](N)C1CCC1: 156, -126
C1OCC2=C1N2.CN(S)C(=O)Br → CN(S[C@]12COC[C@H]1N2)C(=O)Br: 24, -394
F[C@]12B[C@H]1C2.O=N/C=C/F → O=N[C@@H](CF)B1[C@H]2C[C@@]12F: 98, -128
C#CC1CC1.C=C1CCNN1 → CC1(C=C=C2CC2)CCNN1: 185, -62
C/C=C\C=N\C.CC1=NOC1=O → C=C1C(=O)ON1C(/C=C\C)NC: 101, -40
FC1=C(NS)C1.Nc1nnc(N)[nH]1 → N=c1[nH]c(N)nn1[C@]1(NS)C[C@H]1F: 69, -203
C=NC(C)C.O=C1C=C1 → CC(C)=NCC1CC1=O: 101, -138
N=C/N=C/Cl.NCC1CCC1 → N/C=N\[C@H](Cl)[C@@H]1CC[C@H]1CN: 180, -136
C=CNN(C)N.CN(N)SN → CN(N)NCCNSN(C)N: 322, -58
C=C/C=C(/N)Cl.NC1=CON1 → C=C[C@H](C(=N)Cl)[C@@]1(N)CON1: 111, -122